Addition, calculated barrier and reaction energy (gas phase, no zero-point energy; relative to separate molecules; closed-shell steps only; ±4 kJ/mol)

barrier, reaction energy in kJ/mol
CCNC(N)=S.O=C=C1CP1 | CCNC(=N)SC(=O)C1CP1 | 30 | -112
O=Cc1ncsn1.SC1=CCP1 | O[C@@H](c1ncsn1)[C@@H]1CPC1=S | 79 | -96
CC(=O)OCN.NC1=NN1 | CC(O)(OCN)N1NC1=N | 112 | 8
O=Cc1ncsn1.SC1=CCP1 | O=C[C@@]1([C@@H]2CP=C2S)N=CSN1 | 130 | -18
C=C=NOC=C.SC1=CC1Br | C#CN(OC=C)[C@@H]1[C@@H](S)[C@H]1Br | 143 | -74
CPC=C=S.N=CCO[C-]1C2O[S+]12 | C[PH]#C[C]SNCCO[C-]1C2O[S+]12 | 153 | 1
O=Cc1ncsn1.SC1=CCP1 | O=CC1=NSCN1C1CPC1=S | 162 | -1
C=CC1NN1.N=C1CNSS1 | CC(NC1=CNSS1)C1NN1 | 168 | -51
C#CC(C)=O.C=C(F)Cl | C#CC(=C)OC(C)(F)Cl | 174 | -66
BrC1=C[C@@H]2C[C@H]12.O=C1NC1CO | OC[C@H]1N=C1O[C@H]1[C@H](Br)[C@H]2C[C@H]21 | 187 | -85
CCNC(N)=S.O=C=C1CP1 | CCNC(N)SC(=O)C1=[PH]=C1 | 199 | 36
C=C=C(N)ON.C=CN(C)C=S | C=C=C(NC(C)N(C)C=S)ON | 228 | -72
C=C=C1CC1=C.ONCN1CN1 | C=C(C1=C(C)C1)C1NN1CNO | 247 | -174
BrCC1C=CN1.NC(=O)C=C=O | N[C@@H](C=C=O)O[C@@H]1C=C(CBr)N1 | 264 | 55
C=CC1NN1.N=C1CNSS1 | C(CC1NN1)/N=C1\CNSS1 | 363 | -66